Calculated reaction energies (gas phase, electronic energies; ±0.019 eV)

CC1=C[CH:1](C)[S:2]1 → CC(/C=[CH:1]/C)=[S:2] (ring opening): broken C1–S2; ΔE -0.21 eV

CC1C=[C:2]([CH3:1])[S:3]1 → CC(C=[C:2]=[CH2:1])[SH:3] (rearrangement): broken C1–H4, C2–S3; formed S3–H4; ΔE 0.73 eV